Calculated relative energies of isomers, eV (gas phase, no zero-point energy; best shapes found; ±0.03 eV)

N/C=C1/CCOCP1  0.00
C=P/C(=C\N)CCO  0.40
COCCC(=P)C=N  0.89

---

C=C1OC=C(C)N1CF  0.00
C#CN(CF)C(C)C=O  1.33
C=C1OC=C([CH2-])[NH+]1CF  3.31

---

N#CC(=O)C(N)=O  0.00
N#CC(=O)C(=N)O  0.57
N#CC1(O)NC1=O  1.77
N#CC1(O)OC1=N  1.91

---

CC1CC(=O)N=C(N)C1  0.00
CC1=CC(N)N=C(O)C1  0.70
C[C@]12CC(N)=N[C@@]1(O)C2  1.27
C[C@]12CC(=N)N[C@@]1(O)C2  1.33
C=C(N)/N=C(/O)C(=C)C  1.60
C[C@]12CC(N)=[NH+][C@@]1([O-])C2  2.56